Computed reactions, easiest found (gas phase, electronic energies; reactants and products apart; closed-shell steps only)

**CN[SiH](C)N.CP1C=CC1F**
* CN([C@@H]1C[C@@H](F)P1C)[Si@H](C)N, barrier 45 ± 1 kcal/mol   ΔE = -20 ± 1 kcal/mol  (addition)

* * *

**CSC1=CCONC1=O**
* CSC1=CCON=C1O, barrier 45 ± 1 kcal/mol   ΔE = +6 ± 1 kcal/mol  ([1,3] hydrogen shift)
* C=C/C(=[S+]/C)C(=O)N[O-], barrier 49 ± 2 kcal/mol   ΔE = +36 ± 2 kcal/mol  (ring opening)
* CSC(=C=O)/C=C\ON, barrier 58 ± 1 kcal/mol   ΔE = +27 ± 1 kcal/mol
* C=CC(=C=O)SC.N=O, barrier 61 ± 1 kcal/mol   ΔE = +53 ± 1 kcal/mol  (retro-[4+2] cycloaddition)
* CS/C(=C/C=O)C(N)=O, barrier 64 ± 2 kcal/mol   ΔE = -40 ± 1 kcal/mol